Calculated reactions, lowest barriers found (gas phase, electronic energies; products apart)

Start: O=C(Br)NC1CC1=S
1. C=C([S-])/C=[NH+]/C(=O)Br; Ea = 43 ± 2 kJ/mol   reaction energy 7 ± 9 kJ/mol
2. C=C1SC1NC(=O)Br; Ea = 85 ± 2 kJ/mol   reaction energy -51 ± 2 kJ/mol
3. Br.O=C=NC1CC1=S; Ea = 152 ± 2 kJ/mol   reaction energy 71 ± 3 kJ/mol
4. O/C(Br)=N/C1CC1=S; Ea = 223 ± 2 kJ/mol   reaction energy 68 ± 2 kJ/mol
5. C=C(C=S)NC(=O)Br; Ea = 234 ± 2 kJ/mol   reaction energy -110 ± 2 kJ/mol
6. N=C(Br)OSC1=CC1; Ea = 283 ± 2 kJ/mol   reaction energy 202 ± 2 kJ/mol